[R]CC(=O)OCC=C: computed barriers for 38 substituents R (gas phase, electronic energies; products apart; closed-shell steps only; lowest routes found; machine-learned potential, ±2 kJ/mol)

R = oxiranyl: C=CCOC(=O)CC1CO1 → C=C=C.O=C(O)CC1CO1

| R | barrier relative to R = H (kJ/mol) | reaction energy (kJ/mol) |
|---|---|---|
| bromo | -7 | 106 |
| chloro | -5 | 105 |
| formyl | -4 | 104 |
| acetyl | -3 | 102 |
| fluoro | -3 | 105 |
| trifluoromethoxy | -3 | 106 |
| mercapto | -2 | 105 |
| 2-thienyl | -2 | 105 |
| silyl | -2 | 103 |
| trifluoromethyl | -1 | 105 |
| H | 0 | 103 |
| propynyl | 0 | 104 |
| 4-methoxyphenyl | 0 | 104 |
| chloromethyl | 0 | 104 |
| oxiranyl | 0 | 104 |
| acetoxy | 1 | 105 |
| difluoromethyl | 1 | 105 |
| 2-furyl | 1 | 104 |
| ethyl | 1 | 103 |
| isopropenyl | 1 | 103 |
| cyanomethyl | 1 | 105 |
| methyl | 1 | 103 |
| methoxymethyl | 2 | 102 |
| cyclobutyl | 2 | 103 |
| fluoromethyl | 2 | 104 |
| isopropyl | 2 | 103 |
| amino | 2 | 103 |
| 4-aminophenyl | 2 | 106 |
| cyclopropyl | 2 | 103 |
| dimethylphosphino | 3 | 104 |
| trimethylsilyl | 3 | 105 |
| tert-butyl | 3 | 105 |
| methylthio | 3 | 105 |
| methylsulfinyl | 4 | 94 |
| 2-oxopropyl | 6 | 104 |
| 2-hydroxyethyl | 7 | 103 |
| aminomethyl | 9 | 103 |
| hydroxymethyl | 13 | 104 |
(R = H: 273 kJ/mol)